Calculated reactions, lowest barriers found (gas phase, no zero-point energy; reactants and products apart; closed-shell steps only; machine-learned potential)

reactant: CC=C=C(CO)C(C)(C)O
product: C=O.CCC#CC(C)(C)O
barrier: 193 ± 2 kJ/mol
reaction energy: 89 ± 2 kJ/mol

reactant: CC=C=C(CO)C(C)(C)O
product: CC(C)=O.CCC#CCO
barrier: 199 ± 2 kJ/mol
reaction energy: 55 ± 2 kJ/mol

reactant: CC=C=C(CO)C(C)(C)O
product: C/C=C/C1(CO)OC1(C)C
barrier: 236 ± 2 kJ/mol
reaction energy: -8 ± 2 kJ/mol

reactant: CC=C=C(CO)C(C)(C)O
product: C=C(/C(O)=C/C)C(C)(C)O
barrier: 284 ± 2 kJ/mol
reaction energy: -59 ± 2 kJ/mol

reactant: CC=C=C(CO)C(C)(C)O
product: C=C(C#CC)C(C)(C)O.O
barrier: 301 ± 2 kJ/mol
reaction energy: 33 ± 2 kJ/mol

reactant: CC=C=C(CO)C(C)(C)O
product: CCC1=C(CO)C(C)(C)O1
barrier: 319 ± 2 kJ/mol
reaction energy: -21 ± 2 kJ/mol

reactant: CC=C=C(CO)C(C)(C)O
product: C=O.CC=C=CC(C)(C)O
barrier: 365 ± 2 kJ/mol
reaction energy: 85 ± 2 kJ/mol

reactant: CC=C=C(CO)C(C)(C)O
product: C.CC=C=C(CO)C(C)=O
barrier: 372 ± 2 kJ/mol
reaction energy: 14 ± 2 kJ/mol

* * *

reactant: C=C/C(=C/S)OF
product: [O-]/C(C=[SH+])=C\CF
barrier: 47 ± 9 kJ/mol
reaction energy: -205 ± 9 kJ/mol

* * *

reactant: O[C@@]1(C#CF)CC[C@@H](F)O1
product: O=C(C#CF)CCC(O)F
barrier: 191 ± 3 kJ/mol
reaction energy: -1 ± 3 kJ/mol

reactant: O[C@@]1(C#CF)CC[C@@H](F)O1
product: O=C(F)CCC(O)=C=CF
barrier: 208 ± 3 kJ/mol
reaction energy: -106 ± 3 kJ/mol

reactant: O[C@@]1(C#CF)CC[C@@H](F)O1
product: C#CF.O=C1CCC(F)O1
barrier: 255 ± 3 kJ/mol
reaction energy: 1 ± 3 kJ/mol

* * *

reactant: CB(N)S
product: C.NB=S
barrier: 254 ± 1 kJ/mol
reaction energy: 80 ± 1 kJ/mol

reactant: CB(N)S
product: CB=N.S
barrier: 273 ± 1 kJ/mol
reaction energy: 195 ± 1 kJ/mol

reactant: CB(N)S
product: C.N=BS
barrier: 353 ± 1 kJ/mol
reaction energy: 165 ± 1 kJ/mol

reactant: CB(N)S
product: NB1CS1.[H][H]
barrier: 417 ± 8 kJ/mol
reaction energy: 194 ± 1 kJ/mol

reactant: CB(N)S
product: CSBN
barrier: 514 ± 3 kJ/mol
reaction energy: 53 ± 1 kJ/mol

* * *

reactant: ClC1(Cl)O[C@@H]2S[C@@H]21
product: O=C(Cl)C(Cl)C=S
barrier: 151 ± 2 kJ/mol
reaction energy: -116 ± 2 kJ/mol

reactant: ClC1(Cl)O[C@@H]2S[C@@H]21
product: O=C(Cl)C1[CH-][S+]1Cl
barrier: 157 ± 2 kJ/mol
reaction energy: 38 ± 2 kJ/mol

reactant: ClC1(Cl)O[C@@H]2S[C@@H]21
product: O=CSC=C(Cl)Cl
barrier: 179 ± 9 kJ/mol
reaction energy: -106 ± 2 kJ/mol

reactant: ClC1(Cl)O[C@@H]2S[C@@H]21
product: O=CC1SC1(Cl)Cl
barrier: 182 ± 9 kJ/mol
reaction energy: -72 ± 2 kJ/mol

reactant: ClC1(Cl)O[C@@H]2S[C@@H]21
product: [S-]C1C=[O+]C1(Cl)Cl
barrier: 200 ± 9 kJ/mol
reaction energy: 199 ± 9 kJ/mol

reactant: ClC1(Cl)O[C@@H]2S[C@@H]21
product: [S-]/C=C/[O+]=C(Cl)Cl
barrier: 213 ± 2 kJ/mol
reaction energy: 141 ± 9 kJ/mol

reactant: ClC1(Cl)O[C@@H]2S[C@@H]21
product: SC1=CC(Cl)(Cl)O1
barrier: 224 ± 9 kJ/mol
reaction energy: 8 ± 2 kJ/mol

* * *

reactant: CCCPC.N=C1COON1
product: CCCP(C)NOOCC=N
barrier: 274 ± 3 kJ/mol
reaction energy: -44 ± 3 kJ/mol

* * *

reactant: C/N=C\C#COC(=O)NC
product: C=NC=C=COC(=O)NC
barrier: 158 ± 3 kJ/mol
reaction energy: -28 ± 3 kJ/mol

reactant: C/N=C\C#COC(=O)NC
product: C=N/C=C/[C]OC(=O)NC
barrier: 204 ± 3 kJ/mol
reaction energy: 109 ± 3 kJ/mol

reactant: C/N=C\C#COC(=O)NC
product: CNC(=O)OC1=C=CNC1
barrier: 368 ± 3 kJ/mol
reaction energy: 7 ± 3 kJ/mol

reactant: C/N=C\C#COC(=O)NC
product: C/N=C\C#CO[C]O.C=N
barrier: 465 ± 3 kJ/mol
reaction energy: 340 ± 3 kJ/mol

* * *

reactant: NCSN1CCCC1=O
product: NC=S.OC1=NCCC1
barrier: 206 ± 3 kJ/mol
reaction energy: 37 ± 3 kJ/mol

reactant: NCSN1CCCC1=O
product: NC=S.O=C1CCCN1
barrier: 306 ± 3 kJ/mol
reaction energy: -11 ± 3 kJ/mol

reactant: NCSN1CCCC1=O
product: NSCN1CCCC1=O
barrier: 333 ± 3 kJ/mol
reaction energy: -12 ± 3 kJ/mol

reactant: NCSN1CCCC1=O
product: NCSN1CCC=C1O
barrier: 337 ± 3 kJ/mol
reaction energy: 101 ± 3 kJ/mol

reactant: NCSN1CCCC1=O
product: NCSNCCC=C=O
barrier: 344 ± 3 kJ/mol
reaction energy: 148 ± 3 kJ/mol

reactant: NCSN1CCCC1=O
product: CCCN1SCNC1=O
barrier: 366 ± 3 kJ/mol
reaction energy: 3 ± 3 kJ/mol